Loss of formic acid, calculated reaction energy and barrier (gas phase, electronic energies; products apart; closed-shell steps only)

(reaction energy, barrier; kcal/mol)
O=CON1CCC1C=S>>O=CO.S=CC1=NCC1  -23.4 ± 0.6  39.2 ± 0.6
O=C(O)CNc1ccc(F)cc1>>C=Nc1ccc(F)cc1.O=CO  27.9 ± 0.8  101.0 ± 2.2
CC(C)(OC=O)C1=CC1>>C=C(C)C1=CC1.O=CO  11.9 ± 0.4  46.0 ± 0.4
Cc1ccc(NCC(=O)O)cc1>>C=Nc1ccc(C)cc1.O=CO  27.1 ± 0.8  100.0 ± 2.2
O=CON1CCC1C=S>>O=CO.S=CC1CC=N1  -18.2 ± 0.6  43.7 ± 0.6
CC#CN(C)C(O)O>>CC#CNC.O=CO  1.8 ± 0.6  38.4 ± 0.6
O=C(O)CNc1ccncc1>>C=Nc1ccncc1.O=CO  30.0 ± 0.8  107.5 ± 2.1
COOC(O)O>>COO.O=CO  3.5 ± 0.3  38.4 ± 0.2
O=C(O)CNS>>C=[NH+][S-].O=CO  30.3 ± 0.4  54.6 ± 0.4
CC#CN(C)C(O)O>>CC=C=NC.O=CO  -10.7 ± 0.6  33.1 ± 0.6